Lowest calculated barriers found (gas phase, electronic energies; products apart; ±0.5 kcal/mol)

product, reaction energy, barrier (kcal/mol)

# O[C@H](S)[C@@H]1N[C@H]1F
F[C@@H]1N[C@H]1C=S.O	11	43
OC(S)/C=[NH+]/[CH-]F	26	46